Calculated reactions, lowest barriers found (gas phase, electronic energies; relative to separate molecules; machine-learned potential, ±1.1 kcal/mol)

Start: C=CC(=C)OC.O=CC1=CC(=O)NC1=O
* COC1=CCC2(NC(=O)C=C2C=O)OC1, reaction energy -14 kcal/mol   barrier 35 kcal/mol
* C=C(OC)[C@@H]1C[C@@]2(C=O)C=C(NC2=O)O1, reaction energy 51 kcal/mol   barrier 60 kcal/mol